Computed reactions and their energies (gas phase, no zero-point energy; products apart; closed-shell steps only; ±0.6 kcal/mol)

reaction, reaction energy (kcal/mol)
C/C=C(/CO)N=O >> C=C/C(CO)=N\O  -13.4
C/C=C(/CO)N=O >> C=O.CC=C=NO  +24.0
C/C=C(/CO)N=O >> OCC1=NOCC1  -21.9
C/C=C(/CO)N=O >> C=C/C(CO)=N/O  -13.2
C/C=C(/CO)N=O >> CCC1(N=O)CO1  +13.0
CSC1CCN(C)C1=O >> C=S.CN1CCC=C1O  +56.3
CSC1CCN(C)C1=O >> COC1=NCCC1SC  +21.2
CSC1CCN(C)C1=O >> CSC1=C([O-])[NH+](C)CC1  +38.1
CSC1CCN(C)C1=O >> CSC1CC(=O)N(C)C1  +1.5
CSC1CCN(C)C1=O >> C=CC(SC)/C(O)=N/C  +33.8